Retro-[2+2] cycloaddition, calculated (gas phase, electronic energies; closed-shell steps only; from a machine-learned potential)

(barrier; kJ/mol)
C=C[C@H]1ON2C[C@H]12 | C1=NC1.C=CC=O | 163 ± 9
C[C@H]1O[C@]2(C)CO[C@H]12 | CC1=COC1.CC=O | 282 ± 9
C=C[C@H]1NC[C@@H]1C | C=CC.C=CC=N | 277 ± 9
C[C@H]1[C@H](F)CN1C | C/C=C/F.C=NC | 260 ± 9
C=CC(F)(Cl)P1CCO1 | C=CC(F)(Cl)P=C.C=O | 275 ± 3
OB1CCO1 | C=C.O=BO | 171 ± 1
C=CC(F)(Cl)P1CCO1 | C=C.C=CC(F)(Cl)P=O | 171 ± 3
CB[C@H]1C[C@@H](F)[C@H]1C | C/C=C\F.C=CBC | 243 ± 9
CC(C)C[C@H]1CO[C@H]1C | C=CCC(C)C.CC=O | 265 ± 2
C[C@H]1[C@H](C)N(C)[C@@H]1Cl | C/C=C/Cl.C/C=N\C | 283 ± 9